Calculated relative energies of isomers, eV (gas phase, no zero-point energy; best shapes found; ±0.02 eV)

O=NOc1ccc(S)cc1 < O=NOC1C=CC(=S)C=C1 < O=NOC1=CCC(=S)C=C1
0.00, 1.01, 1.03

C=NC(=O)CC(C)=O < C=NC(=O)CCC=O < C=NC(=O)/C=C/CO < C=NC(=O)/C=C\CO < C=NC(=O)CC1CO1 < C=N/C(O)=C/C1CO1 < C=[NH+]/C([O-])=C/C1CO1
0.00, 0.30, 0.73, 0.74, 1.22, 1.57, 2.39

BN(C)Cc1ccc(Cl)cc1 < CBN/C=C1/C=CC(Cl)=CC1 < C[BH2-]/[NH+]=C\c1ccc(Cl)cc1 < CBN[C@H]1C2=CC=C(Cl)C[C@H]21
0.00, 0.40, 0.73, 1.98

C/C(O)=N/C=O ≈ CC(=O)/N=C\O < C=C(O)NC=O < C=C(O)/N=C\O
0.00, 0.00, 0.36, 0.90